Calculated relative energies of isomers, kcal/mol (gas phase, no zero-point energy; best shapes found; ±0.6 kcal/mol)

isomer,energy
[N-]=[N+]=NCC(F)F,0
[N-]=[N+]=NC(F)CF,6
N=N/N=C/C(F)F,16
N=N/N=C\C(F)F,18

isomer,energy
CC1(Cl)C=C(CS)CC1,0
C=C1CSC(C)(C)C1Cl,2
C[C@H]1CC/C(=C\S)[C@H]1Cl,3
C[C@H]1CC/C(=C/S)[C@H]1Cl,3
C=C1CC[C@H](CS)[C@@H]1Cl,5
C=C1CC[C@H](CS)[C@H]1Cl,6
C=C1CSC[C@H](C)[C@@H]1Cl,6
C=C(C)[C@H](Cl)[C@@]1(C)CS1,16
C=C(C)C(Cl)C(=C)CS,21
C=C1[C@H](S)C(C)(C)[C@H]1Cl,23

isomer,energy
COC(=O)C1=C(OC)C1,0
COC(OC)=C1CC1=O,8
COC1=CC/1=C(\O)OC,39

isomer,energy
C=NC(=C)C(=C)N,0
C/N=C1/CCC1=N,2
C/N=C1\CC=C1N,2
C=NC1=C(N)CC1,3
C=NC(=C=N)CC,9
C/N=C1\[C@H]2C[C@@]12N,32

isomer,energy
CC[C@]1(O)[C@H](C)CO[C@H]1S,0
CC[C@@](O)(C=S)[C@H](C)CO,8
CCCOC(S)C(=O)CC,8
C=C(C)[C@@](O)(CC)[C@@H](O)S,10

isomer,energy
C=C/C(F)=C/C(=C)OC,0
C=C(OC)C1CC=C1F,8
CO[C@H]1C[C@]2(F)C=C[C@H]12,18

isomer,energy
C=CC(=O)C(F)CC,0
CCC1OCC=C1F,7
CCC(F)C1=CCO1,27
CCC(F)C1=[O+][CH-]C1,70

isomer,energy
C1N=NN[SiH2]1,0
[N-]=[N+]=NC[SiH3],28
N=N/N=C/[SiH3],40

isomer,energy
O=C1N/C(=C/[SiH3])OC1Br,0
NC(=O)C(Br)OC#C[SiH3],36
N=C(O)C(Br)OC#C[SiH3],50
N/C(O)=C(/Br)OC#C[SiH3],60

isomer,energy
CC(C)/C(O)=C\C(=O)F,0
CC(C)C(=O)/C=C(/O)F,14
CC(C)C(O)=C=C(O)F,41